Calculated relative energies of isomers, kJ/mol (electronic energies, gas phase; best shapes found; machine-learned potential)

C=CC1=CCN=C1O  0
O=C=NCC1C=CC1  64 ± 2
OC1=NCC2CC=C12  131 ± 2
C=N[C@]1(O)C2=CC[C@@H]21  432 ± 2

---

C=C/C=C1N=C\1C  0
C=C/C=C1/NC1=C  36 ± 2
C#C/C=C1/NC1C  54 ± 2
C=C=CC1=C(C)N1  155 ± 2

---

O=C1CPONC1(O)Cl  0
NOPCC(=O)C(=O)Cl  36 ± 3
O=C(Cl)C1CPONO1  147 ± 3
O/C(Cl)=C1\CPONO1  229 ± 3
C=C(ONOP)C(=O)Cl  249 ± 3

---

C/N=C/N=C(/O)NC  0
C/N=C/N/C(O)=N\C  46 ± 2
CN1C=NC(O)N1C  127 ± 2
CNN(C)/C=N\C=O  138 ± 2

---

C[C@@H]1C[C@](C)(C#N)C1=O  0
C=CC/C(O)=C(\C)C#N  17 ± 3
C[C@]1(C#N)C[C@H]2C[C@]21O  89 ± 3
C[C@H](C#N)C[C@H]1CC1=O  90 ± 3
CC(=C=N)CC1CC1=O  201 ± 3
CC(=C=N)CC1C=C1O  272 ± 3

---

N=C1BSCSC(=N)N1  0
N=C1BSCSC(N)=N1  1 ± 3
N=C=NC(=N)BSCS  80 ± 3
NC12N=C(BSCS1)N2  170 ± 3

---

C[C@H]1CN([C@H](S)CS)[C][C@@H]1N  0
CCCN(C#CN)C(S)CS  22 ± 3
CCCN([C]C=N)C(S)CS  59 ± 3
CCC[N+](=C=CN)C([S-])CS  102 ± 3

---

C=C1[C@@H](N)CS[C@H]1O  0
C=C(C=O)C(N)CS  32 ± 2
C[C@]12N[C@H]1CS[C@H]2O  35 ± 2
C[C@@]12O[C@@H]1SC[C@@H]2N  37 ± 2
C=C(N)C(=C)C(O)S  57 ± 2
C=CC(O)SCC=N  73 ± 2

---

C=C1CC(C)C=C1C  0
C#C/C(C)=C\C(C)C  134 ± 1
C=C=C(C)[C@H]1C[C@H]1C  170 ± 1
CC=C=C=CC(C)C  171 ± 1

---

N=COC(N)C(=O)O  0
C=NOC(=O)C(N)O  186 ± 2
NC1OCNOC1=O  193 ± 2
N[C@H]1OCN2O[C@]12O  250 ± 2
O[C@]12N[C@H]1OCNO2  333 ± 2